Easiest reactions found, calculated (electronic energies, gas phase; reactants and products apart; closed-shell steps only; machine-learned potential)

# CNC(=O)NF.N=CB1COC1

| product | reaction energy (eV) | barrier (eV) |
|---|---|---|
| C/N=C(/NF)OC(N)B1COC1 | +0.35 ± 0.04 | 1.33 ± 0.04 |
| CNC(O)(/N=C/B1COC1)NF | +0.22 ± 0.04 | 2.10 ± 0.04 |

# C=C(CC(C)C)OC(C)S

| product | reaction energy (eV) | barrier (eV) |
|---|---|---|
| CC(=O)CC(C)C.CC=S | +0.20 ± 0.03 | 1.22 ± 0.03 |
| C=C(O)CC(C)C.CC=S | +0.69 ± 0.03 | 1.94 ± 0.03 |
| C=CS.CC(=O)CC(C)C | +0.32 ± 0.03 | 2.12 ± 0.03 |
| C=COC(=C)CC(C)C.S | +1.01 ± 0.03 | 2.67 ± 0.03 |
| CC(C)C[C@H]1CS[C@@H](C)O1 | -0.64 ± 0.03 | 2.84 ± 0.09 |
| C=C(O)CC(C)C.C=CS | +0.81 ± 0.03 | 3.09 ± 0.03 |
| C.C=C(CC(C)C)OC=S | +0.63 ± 0.03 | 4.16 ± 0.09 |

# CC[C@]1(OC)C(=O)CO[C@@H]1C

| product | reaction energy (eV) | barrier (eV) |
|---|---|---|
| C=C.COC1=C(O)COC1C | +1.62 ± 0.02 | 2.82 ± 0.02 |
| CCC1=C(C)OCC1=O.CO | -0.05 ± 0.02 | 2.95 ± 0.02 |
| C=C(O)C(CC)(OC)C(C)=O | +0.05 ± 0.02 | 3.99 ± 0.09 |

# CC(CO)N=S.N=C/C(O)=C/F

| product | reaction energy (eV) | barrier (eV) |
|---|---|---|
| C[C@H](CO)NS[C@@H](F)C(O)=C=N | -0.80 ± 0.09 | 1.09 ± 0.09 |